Lowest calculated barriers found (gas phase, no zero-point energy; reactants and products apart; closed-shell steps only; machine-learned potential, ±0.7 kcal/mol)

reaction, reaction energy, barrier (kcal/mol)
N#CCc1cc(C(F)F)on1 -> N#CC1N/C1=C\C(=O)C(F)F | 19.9 | 71.4
N#CCc1cc(C(F)F)on1 -> FC(F)c1onc2c1N[C]C2 | 50.4 | 98.3
N#CCc1cc(C(F)F)on1 -> N#CCC1=CC(=C(F)F)ON1 | 37.5 | 101.2
C=CC1C(O)=C1C(=O)F -> C=CC1C(=O)/C1=C(\O)F | 8.2 | 21.8
C=CC1C(O)=C1C(=O)F -> C=CC1C(=O)C1=C=O.F | 11.7 | 25.3
C=CC1C(O)=C1C(=O)F -> OC1=C=C(F)OCC=C1 | 6.8 | 28.6
C=CC1C(O)=C1C(=O)F -> C/C=C\C(=C=O)C(=O)F | -46.1 | 29.7
C=CC1C(O)=C1C(=O)F -> C=CCC(=C=O)C(=O)F | -42.9 | 58.8
C/N=C(/C=O)C(O)S -> C/N=C(/C=O)C=S.O | 15.6 | 36.6
C/N=C(/C=O)C(O)S -> CN=C(C=O)C=O.S | 16.4 | 52.5
CSc1cc(C(C)=O)no1 -> C=C(O)c1cc(SC)on1 | 9.2 | 70.5
CSc1cc(C(C)=O)no1 -> CO/N=C(\C=C=S)C(C)=O | 34.1 | 80.2
CSc1cc(C(C)=O)no1 -> C=C=O.CSc1ccno1 | 30.6 | 90.2
CSc1cc(C(C)=O)no1 -> C=C=O.CSC(=O)CC#N | -1.9 | 90.9
CSc1cc(C(C)=O)no1 -> CSC1=C=C(C(C)=O)NO1 | 55.1 | 111.4
C/C(O)=C(\NO)[SiH2]N -> C=C(O)C(=N)[SiH2]N.O | -18.5 | 41.9
C/C(O)=C(\NO)[SiH2]N -> CC(O)(O)C(=N)[SiH2]N | -39.7 | 42.9
C/C(O)=C(\NO)[SiH2]N -> C[C@@H](O)[C@@]1([SiH2]N)NO1 | 14.5 | 77.1
C/C(O)=C(\NO)[SiH2]N -> C.N[SiH2]C(=C=O)NO | 19.3 | 91.9
CO/P(=C(/[O-])SN)=C(/O)C=[NH2+] -> CO/P=C(/O)C=N.NSC=O | 20.8 | 54.2
CO/P(=C(/[O-])SN)=C(/O)C=[NH2+] -> COP(=C=C=[NH2+])=C([O-])SN.O | 24.7 | 72.5
C[C@@H]1C[C@H](C)[C@](F)(PCN)C1 -> C[C@H]1C/C(=P\CN)[C@@H](C)C1.F | 9.3 | 54.3
C[Si]1(S)CCC1.ClC1C=C[C]O1 -> C[Si]1(S[C@@H]2C=C[C@H](Cl)O2)CCC1 | -61.9 | -1.1
C[Si]1(S)CCC1.ClC1C=C[C]O1 -> S[Si]1(C[C@@H]2C=C[C@H](Cl)O2)CCC1 | -64.5 | 44.7